Computed reactions, easiest found (gas phase, no zero-point energy; relative to the pair in contact; products in contact; closed-shell steps only; from a machine-learned potential)

{"reactant": "CC(=O)c1ccccn1.[Cl-]", "reactions_kcal_mol": [{"product": "CC([O-])=C=C/C=C\\C#N.Cl", "barrier": 96.3, "reaction_energy": 72.7, "error": 0.7}, {"product": "CC(=O)/C=C1/C=CC=N1.[Cl-]", "barrier": 121.2, "reaction_energy": 27.7, "error": 2.1}]}

---

{"reactant": "Oc1ccccn1.[Cl-]", "reactions_kcal_mol": [{"product": "N=C/C=C\\C=C(/[O-])Cl", "barrier": 108.4, "reaction_energy": 42.6, "error": 0.6}]}

---

{"reactant": "C=[O+]C.OB(O)c1ccccn1", "reactions_kcal_mol": [{"product": "C=O.C[OH+]B(O)c1ccccn1", "barrier": 19.4, "reaction_energy": 6.7, "error": 0.8, "type": "substitution at carbon"}]}

---

{"reactant": "CC(C)(C)c1ccccn1.[Br-]", "reactions_kcal_mol": [{"product": "CC(C)(C)C1=CC=CC1=N.[Br-]", "barrier": 121.2, "reaction_energy": 36.5, "error": 0.8}]}

---

{"reactant": "CC(=O)Cc1ccccn1.[CH2-]C#N", "reactions_kcal_mol": [{"product": "CC(=O)CC1=CC(CC#N)C=C[N-]1", "barrier": 11.2, "reaction_energy": -4.8, "error": 0.9, "type": "addition"}, {"product": "C=C([O-])Cc1ccccn1.CC#N", "barrier": 12.7, "reaction_energy": -9.1, "error": 0.9, "type": "hydrogen transfer between molecules"}, {"product": "CC#N.CC(=O)CC1=CC=C=C[N-]1", "barrier": 21.6, "reaction_energy": 17.2, "error": 0.9, "type": "hydrogen transfer between molecules"}]}

---

{"reactant": "O=[N+]([O-])c1ccccn1.O=[N+]=O", "reactions_kcal_mol": [{"product": "N#[O+].O=c1ccccn1[N+](=O)[O-]", "barrier": 63.3, "reaction_energy": -23.4, "error": 0.8}]}

---

{"reactant": "CN(C)c1ccccn1.C[O-]", "reactions_kcal_mol": [{"product": "COC1(N(C)C)C=CC=C[N-]1", "barrier": 11.3, "reaction_energy": 4.0, "error": 0.8, "type": "addition"}, {"product": "C=O.CN(C)C1C=CC=C[N-]1", "barrier": 33.9, "reaction_energy": 21.5, "error": 0.9, "type": "hydrogen transfer between molecules"}, {"product": "C/N=c1/cccc[n-]1.COC", "barrier": 65.3, "reaction_energy": -5.5, "error": 0.8, "type": "substitution at carbon"}]}

---

{"reactant": "C=C[O-].ClCc1ccccn1", "reactions_kcal_mol": [{"product": "C=COCc1ccccn1.[Cl-]", "barrier": 13.0, "reaction_energy": -22.4, "error": 0.8, "type": "substitution at carbon"}, {"product": "C=COC1(CCl)C=CC=C[N-]1", "barrier": 20.5, "reaction_energy": 17.0, "error": 0.8, "type": "addition"}, {"product": "C=C1N=CC=CC1CC=O.[Cl-]", "barrier": 22.0, "reaction_energy": -12.8, "error": 0.8}]}

---

{"reactant": "NCc1ccccn1.[OH-]", "reactions_kcal_mol": [{"product": "NCC1=C=CC=C[N-]1.O", "barrier": 9.4, "reaction_energy": 9.0, "error": 0.6, "type": "hydrogen transfer between molecules"}, {"product": "NCC1=CC=C=C[N-]1.O", "barrier": 13.5, "reaction_energy": 11.1, "error": 0.6, "type": "hydrogen transfer between molecules"}, {"product": "N/C=C1/C=CC=C[N-]1.O", "barrier": 19.7, "reaction_energy": -0.7, "error": 0.7, "type": "hydrogen transfer between molecules"}, {"product": "N.[O-]Cc1ccccn1", "barrier": 83.3, "reaction_energy": -0.7, "error": 0.7}]}